Computed reactions, easiest found (electronic energies, gas phase; relative to separate molecules; products apart, ions in contact; closed-shell steps only)

reaction, barrier, reaction energy (kcal/mol)
CS[SiH2]CC(=S)S>>C=C=S.CS[SiH2]S  45.6 ± 0.5  15.8 ± 0.5
CS[SiH2]CC(=S)S>>CS[SiH]1CC(=S)S1.[H][H]  50.7 ± 0.5  6.2 ± 0.5
CS[SiH2]CC(=S)S>>CS[SiH2]C=C(S)S  54.1 ± 0.5  8.0 ± 0.5
CS[SiH2]CC(=S)S>>CSC(=S)C[SiH2]S  55.6 ± 0.5  -6.7 ± 0.5
CS[SiH2]CC(=S)S>>CS[SiH2]SC(C)=S  67.2 ± 0.5  -15.5 ± 0.5
CS[SiH2]CC(=S)S>>CS[SiH2]C=C=S.S  68.9 ± 0.5  22.6 ± 0.5
CSCC([O-])(OO)OO>>CSCC(=O)O[O-].OO  13.3 ± 0.6  -3.2 ± 0.6
CSCC([O-])(OO)OO>>CSC([O-])(COO)OO  35.0 ± 0.6  5.0 ± 0.6
C=C=C(F)CC.CN1CC1S>>CC/C(F)=C\CSC1CN1C  30.2 ± 2.1  -38.6 ± 0.8
C#C[C@](S)(CC)[C@@H](F)C(C)C>>C=C.C=C=C(S)C(F)C(C)C  56.5 ± 0.8  22.2 ± 0.8
C#C[C@](S)(CC)[C@@H](F)C(C)C>>C=C=C(S)CC.CC(C)=CF  59.2 ± 0.8  17.7 ± 0.8
C#C[C@](S)(CC)[C@@H](F)C(C)C>>CC[C@]1([C@@H](F)C(C)C)C=C1S  72.9 ± 2.1  8.6 ± 0.8
C#C[C@](S)(CC)[C@@H](F)C(C)C>>CCC1=C(S)CC(C)(C)C1F  74.3 ± 2.1  -41.0 ± 0.8
C#C[C@](S)(CC)[C@@H](F)C(C)C>>CC(C)C(F)C12CCC[C-]1[SH+]2  74.8 ± 0.8  23.7 ± 0.8
C#C[C@](S)(CC)[C@@H](F)C(C)C>>CC[C@@H](C1=CS1)[C@@H](F)C(C)C  79.5 ± 2.3  8.9 ± 0.8
C#C[C@](S)(CC)[C@@H](F)C(C)C>>C#CC(C(=S)CC)C(C)C.F  96.2 ± 0.8  5.8 ± 0.8
CCSOCl.C[SiH2]N=O>>CCS(=O)ON(Cl)[SiH2]C  3.1 ± 2.1  -56.1 ± 2.1
CCSOCl.C[SiH2]N=O>>CC[S+]=O.C[SiH2]N([O-])Cl  3.5 ± 2.1  -33.7 ± 2.1
CCSOCl.C[SiH2]N=O>>C/[SiH]=N\[O-].CC[S+]=O.Cl  7.9 ± 2.1  -27.0 ± 2.1
CC(=N)SCO.CCC(=N)N=N>>CC/C(N)=N/NCC(=N)SCO  35.9 ± 0.9  -27.7 ± 0.8
C=CC(C)(/C=C\C)C(=C)C>>C=C[C@H]1C[C@H](C)[C@]1(C)C=C  64.9 ± 2.0  0.2 ± 0.4
C=CC(C)(/C=C\C)C(=C)C>>C#CC.C/C=C\C(C)=C\C  66.6 ± 0.4  29.9 ± 0.4
C=CC(C)(/C=C\C)C(=C)C>>C=C(C)[C@H]1C[C@]1(C)/C=C\C  69.4 ± 2.0  0.3 ± 0.4
C=CC(C)(/C=C\C)C(=C)C>>C#CC.C=C/C(C)=C/CC  72.3 ± 0.4  27.8 ± 0.4
C=C([C@@H](F)Br)[C@H](O)OCCCl>>C/C(=C/O)C(F)Br.O=CCCl  47.9 ± 0.8  9.3 ± 0.8
C=C([C@@H](F)Br)[C@H](O)OCCCl>>C=C(C=O)C(F)Br.OCCCl  48.6 ± 0.8  10.4 ± 0.8
C=C([C@@H](F)Br)[C@H](O)OCCCl>>C/C(=C\O)C(F)Br.O=CCCl  48.7 ± 0.8  9.4 ± 0.8
C=C([C@@H](F)Br)[C@H](O)OCCCl>>C[C@]1([C@@H](F)Br)O[C@@H]1OCCCl  73.6 ± 0.8  10.0 ± 0.8
CN(S)OC(O)F>>CN(S)OC=O.F  35.6 ± 0.5  2.7 ± 0.5
CN(S)OC(O)F>>CN=S.OC(O)F  41.9 ± 0.5  -7.3 ± 2.1
CN(S)OC(O)F>>CN(O)S.O=CF  46.9 ± 0.5  11.0 ± 0.5
CN(S)OC(O)F>>CN=[SH+].[O-]C(O)F  49.3 ± 2.1  47.6 ± 2.1
CC1(F)C=N1.NC([SiH3])=C=S>>C[C@]1(F)N[C@H]1NC([SiH3])=C=S  29.2 ± 0.7  -27.6 ± 0.7
CC1(F)C=N1.NC([SiH3])=C=S>>CC1(F)CN1C(=S)C(N)=[SiH2]  36.7 ± 0.7  -24.2 ± 0.7
C[C@](F)(CBr)[C@@]1(O)N[C@@H]1O>>CC(F)(CBr)C(=O)C=N.O  45.4 ± 0.7  -1.9 ± 0.7
C[C@](F)(CBr)[C@@]1(O)N[C@@H]1O>>CC(F)([C]NC=O)CBr.O  53.7 ± 0.7  29.0 ± 0.7
C[C@](F)(CBr)[C@@]1(O)N[C@@H]1O>>C[C@](F)(CBr)[C@](N)(O)C=O  57.5 ± 2.1  -15.4 ± 0.7
C[C@](F)(CBr)[C@@]1(O)N[C@@H]1O>>C[C@](F)(CBr)[C@]1(O)C=N1.O  61.2 ± 0.7  23.5 ± 0.7
C[C@](F)(CBr)[C@@]1(O)N[C@@H]1O>>C/C(=C\Br)[C@@]1(O)N[C@@H]1O.F  61.6 ± 0.7  17.6 ± 0.7
C[C@](F)(CBr)[C@@]1(O)N[C@@H]1O>>C[C@](F)(CBr)C(=O)[C@H](N)O  71.1 ± 0.7  -16.8 ± 0.7
C[C@](F)(CBr)[C@@]1(O)N[C@@H]1O>>CC[C@](F)(Br)[C@@]1(O)N[C@@H]1O  80.7 ± 0.8  0.7 ± 0.7
C/C(=C/O)N1C=CO1.CNC(C)(S)Br>>CN[C@](C)(Br)S[C@@H](O)[C@@H](C)N1C=CO1  39.4 ± 1.0  -17.9 ± 1.0